Reactions found by calculation (gas phase, no zero-point energy; products apart; ±0.7 kcal/mol)

CCC(C)(C=O)[PH:1][N:2](C)[OH:3]>>CCC(C)(C=O)[PH:1](=[N:2]C)[OH:3]
broken N2–O3; formed P1–O3
barrier 47.9 kcal/mol, reaction energy -46.5 kcal/mol

CCC(C)(C=O)[PH:1][N:2](C)[OH:3]>>CCC(C)(C=O)/[P:1]=[N:2]\C.[OH2:3]
broken P1–H4, N2–O3; formed O3–H4
barrier 56.7 kcal/mol, reaction energy -20.5 kcal/mol

CC(C=O)(P[N:2](C)[OH:3])[CH2:1]C>>CC(C=O)(P[NH+:2](C)[O-:3])[CH2:1]C
broken C1–H4, O3–H5; formed C1–H5, N2–H4
barrier 66.2 kcal/mol, reaction energy +17.1 kcal/mol

CN(O)P[C:2](C)([CH2:1]C)[CH:3]=O>>CN(O)P/[C:2](C)=[CH:1]/C.O=[CH2:3]
broken C1–H4, C2–C3; formed C3–H4
barrier 76.6 kcal/mol, reaction energy +33.0 kcal/mol

C[C:1](CNN)([NH2:2])[S:3]S>>C[C:1](CNN)=[NH:2].S[SH:3]
broken C1–S3, N2–H4; formed S3–H4
barrier 37.4 kcal/mol, reaction energy +19.4 kcal/mol

CC(N)(SS)[CH2:1][NH:2][NH2:3]>>CC(N)(SS)[CH:1]=[NH:2].[NH3:3]
broken C1–H4, N2–N3; formed N3–H4
barrier 62.6 kcal/mol, reaction energy -12.8 kcal/mol

C[C:1](SS)([NH2:2])[CH2:3]NN>>C[C:1](SS)=[NH:2].NN[CH3:3]
broken C1–C3, N2–H4; formed C3–H4
barrier 100.3 kcal/mol, reaction energy +17.4 kcal/mol